Lowest calculated barriers found (gas phase, no zero-point energy; products apart; machine-learned potential, ±0.5 kcal/mol)

**OCC(O)P**
- O.OCC=P: barrier 52 kcal/mol, ΔE = 12 kcal/mol
- C=C(O)P.O: barrier 71 kcal/mol, ΔE = 8 kcal/mol
- CC(=O)P.O: barrier 73 kcal/mol, ΔE = -3 kcal/mol
- O.O/C=C/P: barrier 75 kcal/mol, ΔE = 6 kcal/mol
- O=CCO.P: barrier 76 kcal/mol, ΔE = 13 kcal/mol
- OC1COP1.[H][H]: barrier 78 kcal/mol, ΔE = 27 kcal/mol
- O=CC(O)P.[H][H]: barrier 91 kcal/mol, ΔE = 24 kcal/mol
- C=O.OCP: barrier 94 kcal/mol, ΔE = 22 kcal/mol